Calculated reactions, lowest barriers found (electronic energies, gas phase; reactants and products apart; closed-shell steps only; machine-learned potential)

Reactions of C[C@@H]([C@@H]1CCO1)[C@@H](O)F
- C[C@H](C=O)[C@@H]1CCO1.F: Ea = 47.8 ± 0.6 kcal/mol   ΔE 14.8 ± 0.6 kcal/mol
- C=C[C@H](C)[C@@H](O)F.C=O: Ea = 69.4 ± 0.6 kcal/mol   ΔE 14.0 ± 0.6 kcal/mol

---

Reactions of NCC(N)(O)ON
- N=C(O)CN.[NH3+][O-]: Ea = 34.8 ± 0.5 kcal/mol   ΔE 37.9 ± 0.5 kcal/mol
- NCC(N)=O.NO: Ea = 37.3 ± 0.5 kcal/mol   ΔE 1.3 ± 0.5 kcal/mol
- N.NCC(=O)ON: Ea = 38.1 ± 0.5 kcal/mol   ΔE 1.4 ± 0.5 kcal/mol
- N=C(CN)ON.O: Ea = 48.9 ± 0.5 kcal/mol   ΔE 11.7 ± 0.5 kcal/mol

---

Reactions of Br.C=CF
- CC(F)Br: Ea = 33.5 ± 0.3 kcal/mol   ΔE -22.9 ± 0.3 kcal/mol
- FCCBr: Ea = 45.8 ± 0.3 kcal/mol   ΔE -20.2 ± 0.3 kcal/mol
- C=CBr.F: Ea = 53.7 ± 0.3 kcal/mol   ΔE -5.9 ± 0.3 kcal/mol

---

Reactions of CS(=O)/C=C/CC#N
- C[S+](O)/[C-]=C/CC#N: Ea = 49.5 ± 0.6 kcal/mol   ΔE 37.0 ± 0.6 kcal/mol
- [CH2-][S+](O)/C=C/CC#N: Ea = 52.0 ± 0.6 kcal/mol   ΔE 28.8 ± 0.6 kcal/mol
- C[S+](O)/C=C/[CH-]C#N: Ea = 58.2 ± 0.6 kcal/mol   ΔE 15.1 ± 0.6 kcal/mol

---

Reactions of CC(=O)O/C=C/ON=O
- C=C=O.O=CCON=O: Ea = 65.5 ± 0.7 kcal/mol   ΔE 29.0 ± 0.6 kcal/mol
- C#CON=O.CC(=O)O: Ea = 65.7 ± 0.6 kcal/mol   ΔE 33.8 ± 0.6 kcal/mol
- C=C(O)O/C=C/ON=O: Ea = 75.3 ± 0.6 kcal/mol   ΔE 26.0 ± 0.6 kcal/mol

---

Reactions of N#CCC(CN)CC=O
- N#CC[C@@H]1CN[C@H](O)C1: Ea = 30.7 ± 0.6 kcal/mol   ΔE -6.1 ± 0.6 kcal/mol
- N=C1CC(CC=O)CN1: Ea = 66.5 ± 0.6 kcal/mol   ΔE -5.6 ± 0.6 kcal/mol
- C=C=N.NC/C=C/C=O: Ea = 67.9 ± 0.6 kcal/mol   ΔE 48.2 ± 0.6 kcal/mol
- C=C(CN)CC#N.C=O: Ea = 74.3 ± 0.6 kcal/mol   ΔE 32.2 ± 0.6 kcal/mol
- NCC1CC=NC(=O)C1: Ea = 89.1 ± 0.7 kcal/mol   ΔE -4.3 ± 0.6 kcal/mol

---

Reactions of BC.C=CS(C)(=O)=O
- CBCCS(C)(=O)=O: Ea = 0.2 ± 0.6 kcal/mol   ΔE -38.6 ± 0.6 kcal/mol

---

Reactions of C=C=C/C=C/N.NOC(N)F
- C=C([CH-]/C=C/N)[NH2+]C(F)ON: Ea = 36.8 ± 0.8 kcal/mol   ΔE 26.1 ± 0.8 kcal/mol
- C=C/C=C\[C@@H](N)[C@](N)(F)ON: Ea = 45.0 ± 2.2 kcal/mol   ΔE -35.3 ± 0.8 kcal/mol
- C=C/C=C\[C@@H](N)N[C@H](F)ON: Ea = 46.1 ± 0.8 kcal/mol   ΔE -24.1 ± 0.8 kcal/mol
- C=C[C@@H](/C=C/N)N[C@H](F)ON: Ea = 55.7 ± 0.8 kcal/mol   ΔE -23.5 ± 0.8 kcal/mol

---

Reactions of N=CC1CCO1.OCCPS
- N[C@@H]([C@@H]1CCO1)P(S)CCO: Ea = 30.2 ± 0.8 kcal/mol   ΔE -24.0 ± 0.8 kcal/mol
- OCCP(S)NCC1CCO1: Ea = 53.5 ± 0.8 kcal/mol   ΔE -31.7 ± 0.8 kcal/mol

---

Reactions of C=C.C=[O+][O-]
- C1COOC1: Ea = -0.5 ± 0.2 kcal/mol   ΔE -66.0 ± 0.2 kcal/mol
- C1CO1.C=O: Ea = 24.9 ± 2.0 kcal/mol   ΔE -77.5 ± 0.2 kcal/mol

---

Reactions of [N-]=[N+]=C/C=C\C=O
- [N-]=[N+]=C=C/C=C\O: Ea = 18.8 ± 0.5 kcal/mol   ΔE 15.4 ± 0.5 kcal/mol
- O=CC1C=CN=N1: Ea = 26.3 ± 0.5 kcal/mol   ΔE -2.8 ± 0.5 kcal/mol
- N#N.O=CC1C=C1: Ea = 36.1 ± 0.5 kcal/mol   ΔE -7.7 ± 0.5 kcal/mol
- [N-]=[NH+]/C=C\C=C=O: Ea = 46.4 ± 0.5 kcal/mol   ΔE 35.7 ± 0.5 kcal/mol

---

Reactions of COCC(CN)C(=O)OC
- C=N.COC/C=C(/O)OC: Ea = 53.2 ± 0.7 kcal/mol   ΔE 51.2 ± 0.7 kcal/mol
- COC/C(CN)=C(\O)OC: Ea = 75.9 ± 0.7 kcal/mol   ΔE 24.1 ± 0.7 kcal/mol
- COCC(CN)OC.[C-]#[O+]: Ea = 104.1 ± 0.7 kcal/mol   ΔE 25.4 ± 0.7 kcal/mol
- C=O.COCC([C]O)CN: Ea = 109.9 ± 0.7 kcal/mol   ΔE 84.5 ± 0.7 kcal/mol